Easiest reactions found, calculated (gas phase, electronic energies; relative to separate molecules; from a machine-learned potential)

**C=CO.CS(=O)CF**
→ [CH2-][S+](CF)OC(C)O: barrier 2.29 ± 0.03 eV; ΔE 0.18 ± 0.03 eV  (addition)
→ CC(O)O[S+](C)[CH-]F: barrier 2.37 ± 0.02 eV; ΔE 0.28 ± 0.02 eV  (addition)
→ [CH2-][S+](CF)OCCO: barrier 3.07 ± 0.03 eV; ΔE 0.67 ± 0.02 eV  (addition)
→ C[S+]([CH-]F)OCCO: barrier 3.25 ± 0.02 eV; ΔE 0.71 ± 0.02 eV  (addition)
**C/N=N\[C@@]1(C)S[C@H]1[SiH2]C**
→ C[SiH2]N(C)/N=C(/C)C=S: barrier 1.46 ± 0.09 eV; ΔE -0.61 ± 0.03 eV
→ C=N/N=C(\C)C(S)[SiH2]C: barrier 1.90 ± 0.03 eV; ΔE -0.63 ± 0.03 eV
→ C=N/N=C(\C)SC[SiH2]C: barrier 2.85 ± 0.03 eV; ΔE -0.70 ± 0.03 eV
**C=CC(=C)C.CC(=O)OC(C)=O**
→ C=C(C)C(CC(C)=O)OC(C)=O: barrier 1.80 ± 0.02 eV; ΔE -0.66 ± 0.02 eV
→ C=C(C)C(COC(C)=O)C(C)=O: barrier 1.97 ± 0.02 eV; ΔE -0.63 ± 0.02 eV
→ C=CC(C)(COC(C)=O)C(C)=O: barrier 2.14 ± 0.02 eV; ΔE -0.50 ± 0.02 eV
→ C=C(C)C(C)CC(=O)OC(C)=O: barrier 2.42 ± 0.09 eV; ΔE -0.87 ± 0.02 eV  (addition)
→ C=C/C(C)=C\C(C)(O)OC(C)=O: barrier 3.40 ± 0.02 eV; ΔE -0.45 ± 0.02 eV  (addition)
**C#N.COc1ccc(CF)cc1**
→ CO[C@]12C=C[C@](CF)(C=C1)C=N2: barrier 1.81 ± 0.04 eV; ΔE 0.97 ± 0.04 eV  ([4+2] cycloaddition)